Calculated reactions, lowest barriers found (gas phase, no zero-point energy; relative to the pair in contact; products in contact; closed-shell steps only)

C=CC(F)F.[OH3+]
- C=C[CH+]F.F.O: Ea = 28 ± 2 kJ/mol, ΔE = 18 ± 2 kJ/mol
- CC([OH2+])C(F)F: Ea = 98 ± 2 kJ/mol, ΔE = -27 ± 2 kJ/mol
- [OH2+]CCC(F)F: Ea = 104 ± 2 kJ/mol, ΔE = -37 ± 2 kJ/mol

---

C=CCN.C[O-]
- C=C[CH-]N.CO: Ea = 62 ± 2 kJ/mol, ΔE = 55 ± 2 kJ/mol
- C=C.C=N.C[O-]: Ea = 200 ± 2 kJ/mol, ΔE = 66 ± 2 kJ/mol
- C=C=C.C[O-].N: Ea = 248 ± 2 kJ/mol, ΔE = 82 ± 2 kJ/mol

---

C=Cc1ccc(OC)cc1.[OH3+]
- C=CC1=CC/C(=[O+]/C)C=C1.O: Ea = 14 ± 2 kJ/mol, ΔE = -38 ± 2 kJ/mol
- C=CC1=C[CH+]C(OC)=CC1.O: Ea = 25 ± 2 kJ/mol, ΔE = 8 ± 2 kJ/mol
- C/[O+]=C1/C=CC2=CCC2C1.O: Ea = 241 ± 2 kJ/mol, ΔE = 34 ± 2 kJ/mol
- C=O.C[CH+]c1ccccc1.O: Ea = 387 ± 9 kJ/mol, ΔE = -39 ± 2 kJ/mol

---

C=Cc1ccco1.[OH3+]
- C=Cc1ccc[oH+]1.O: Ea = 13 ± 1 kJ/mol, ΔE = -21 ± 1 kJ/mol

---

C=CCc1ccccc1.CC#[O+]
- C=CCC1=C=CC=CC1C(C)=[OH+]: Ea = 307 ± 2 kJ/mol, ΔE = 237 ± 3 kJ/mol

---

C=C.O=N[O-]
- O=NCC[O-]: Ea = 212 ± 2 kJ/mol, ΔE = 39 ± 1 kJ/mol
- C=CN=O.[OH-]: Ea = 255 ± 1 kJ/mol, ΔE = 129 ± 2 kJ/mol